Lowest calculated barriers found (gas phase, electronic energies; from a machine-learned potential, ±2 kcal/mol)

reaction, reaction energy, barrier (kcal/mol)
CO/C=C/N=S>>COC1C=NS1,-5.9,13.2
CO/C=C/N=S>>COC=C=NS,+6.1,56.7
CO/C=C/N=S>>S/N=C/C1CO1,-5.3,76.4